Calculated reactions, lowest barriers found (gas phase, no zero-point energy; reactants and products apart; closed-shell steps only)

product, barrier, reaction energy (kcal/mol)

# CBC.CC(Cl)c1ccco1
CB(C)[C@@]1([C@H](C)Cl)C=CCO1	30 ± 1	-12 ± 1  (addition)

# COc1ccc(C[C@@H](Cl)[C@H]2CO2)cc1
[CH2-]/[O+]=C\C(Cl)Cc1ccc(OC)cc1	59 ± 2	43 ± 1  (ring opening)
COc1ccc(CC(Cl)C(C)=O)cc1	62 ± 2	-26 ± 1
COc1ccc(CC(Cl)CC=O)cc1	62 ± 2	-22 ± 1
COc1ccc(C/C(Cl)=C\CO)cc1	66 ± 1	-9 ± 1
COc1ccc(C/C=C2\CO2)cc1.Cl	71 ± 1	27 ± 1  (loss of hydrogen chloride)

# CS[C@@H]1C[C@H](S)[C@H]1C
CCC(CC=S)SC	67 ± 1	0 ± 1
CS[C@H](C)[C@H](C)C=S	68 ± 1	-1 ± 1

# NC1([SiH3])C=N1.OC/N=N\C=S
NC1([SiH2]N(CO)/N=C\S)C=N1	20 ± 1	-54 ± 1  (addition)
NC1([SiH2]SC/N=N\CO)C=N1	32 ± 1	-40 ± 1  (addition)